Isomers by computed energy, kcal/mol (electronic energies, gas phase; best shapes found; from a machine-learned potential, ±0.6 kcal/mol)

CC(C)CSC(=O)CN  0.0
CC(C)C[NH2+]CC(=O)[S-]  14.8
CC(C)CS/C(O)=C\N  18.3
CC(C)CSC1(O)CN1  31.8